Hydrogen transfer between molecules, calculated (gas phase, electronic energies; relative to separate molecules; products in contact; machine-learned potential)

reaction energy, barrier in kcal/mol
C=CC(=S)C#N.CCC/C=N/C>>C=CC(=S)C#[NH+].CC/C=C\[N-]C  49.5 ± 2.2  50.6 ± 2.2
N=C1CCNN1.O=C1COPO1>>NC1=[NH+]NCC1.[O-]C1=COPO1  26.9 ± 0.9  27.6 ± 0.8
Cn1[nH]nc(F)os1.O/C=C\C(F)=S>>C[N+]1=NN=C(F)OS1.OC/C=C(\F)[S-]  45.5 ± 2.2  54.1 ± 1.0
FCNP.NC=C=NCF>>FC[NH+]=P.N/C=C/[N-]CF  8.7 ± 2.1  26.0 ± 0.7
CC1=NCC=N1.S=C1NSSS1>>CC1=[N+]=CCN1.[S-]C1=NSSS1  -4.5 ± 0.9  1.8 ± 1.0